Easiest reactions found, calculated (electronic energies, gas phase; products apart; closed-shell steps only)

**C=CCOC(N)(O)CF**
→ C=CCO.NC(=O)CF: Ea = 34.8 ± 0.6 kcal/mol; ΔE -1.7 ± 0.6 kcal/mol
→ C=CCOC(=O)CF.N: Ea = 37.7 ± 0.6 kcal/mol; ΔE -0.4 ± 0.6 kcal/mol  (loss of ammonia)
→ C=CCOC(=N)CF.O: Ea = 51.2 ± 0.6 kcal/mol; ΔE 7.7 ± 0.6 kcal/mol  (loss of water)
→ C=CCO.N=C(O)CF: Ea = 53.2 ± 0.6 kcal/mol; ΔE 10.6 ± 0.6 kcal/mol
→ C[C@H]1CO[C@@](N)(CF)O1: Ea = 56.2 ± 0.6 kcal/mol; ΔE -13.4 ± 0.6 kcal/mol
→ NC1(CF)OCCCO1: Ea = 72.8 ± 0.6 kcal/mol; ΔE -8.9 ± 0.6 kcal/mol

* * *

**CNC1=NCNC1**
→ C/N=C1\CNCN1: Ea = 56.2 ± 0.5 kcal/mol; ΔE 4.8 ± 0.5 kcal/mol  ([1,3] hydrogen shift)
→ C=NCC(=N)NC: Ea = 80.2 ± 0.5 kcal/mol; ΔE 10.0 ± 0.5 kcal/mol
→ C=NC/N=C/NC: Ea = 84.8 ± 2.1 kcal/mol; ΔE 19.0 ± 0.5 kcal/mol
→ CN=C=NCNC: Ea = 93.3 ± 0.5 kcal/mol; ΔE 20.5 ± 0.5 kcal/mol